Easiest reactions found, calculated (gas phase, electronic energies; reactants and products apart; closed-shell steps only; machine-learned potential)

reaction, barrier, reaction energy (kcal/mol)
C[C@@]1(C=N)N[C@H]1N >> CC(=C/N)/N=C/N  35 ± 1  -17 ± 1
C[C@@]1(C=N)N[C@H]1N >> C/C(=C\[NH-])NC=[NH2+]  43 ± 1  18 ± 1
C[C@@]1(C=N)N[C@H]1N >> CC(N)(C=N)C=N  55 ± 1  -10 ± 1
C[C@@]1(C=N)N[C@H]1N >> C/C(=C/N)C(=N)N  60 ± 2  -25 ± 1
C=C1OC(CN)N1C >> C=C([O-])/[N+](C)=C\CN  32 ± 1  7 ± 1
C=C1OC(CN)N1C >> C=C=NC.NCC=O  44 ± 1  13 ± 1
C=C1OC(CN)N1C >> C=CN(C)C(=O)CN  100 ± 1  -31 ± 1
C/C=C(\N)S/C(Br)=C(\O)CN >> CC=C=N.NC/C(O)=C(/S)Br  55 ± 1  32 ± 1
C/C=C(\N)S/C(Br)=C(\O)CN >> C/C=C(\N)S/C(Br)=C\O.[CH]N  86 ± 1  63 ± 1
C/C=C(\N)S/C(Br)=C(\O)CN >> C/C=C(\N)SC(Br)=C=O.CN  98 ± 1  27 ± 1
COC(=O)C(C)F >> C=CC(=O)OC.F  63 ± 1  11 ± 1
COC(=O)C(C)F >> CO/C(O)=C(/C)F  78 ± 1  29 ± 1
COC(=O)C(C)F >> CO[C@@]1(F)O[C@@H]1C  80 ± 1  30 ± 1
COC(=O)C(C)F >> CC(F)=C=O.CO  83 ± 1  53 ± 1
COC(=O)C(C)F >> CC1COC1=O.F  90 ± 1  9 ± 1
COC(=O)C(C)F >> C.C=CF.O=C=O  96 ± 1  5 ± 1
COC(=O)C(C)F >> C=O.CC(F)[C]O  105 ± 1  82 ± 1
COC(=O)C(C)F >> COC(C)F.[C-]#[O+]  106 ± 1  13 ± 1
COC(=O)C(C)F >> C=CF.COC=O  109 ± 2  29 ± 1
CC(C)F >> C=CC.F  61 ± 1  17 ± 1
CC(C)F >> CCCF  91 ± 1  4 ± 1
B1NC2=NSC1C2 >> B1N=C2CC1SN2  39 ± 2  -1 ± 2
B1NC2=NSC1C2 >> B1=[NH+][C-]2CC1SN2  55 ± 2  22 ± 2
B1NC2=NSC1C2 >> B1NC2=CC1SN2  59 ± 2  23 ± 2
CC1=NOCN1.N=C1OCO1 >> CC1=NCON1C1(N)OCO1  29 ± 1  -10 ± 1
CC1=NOCN1.N=C1OCO1 >> C=C1NCON1C1(N)OCO1  42 ± 1  7 ± 1
NC[C@@]1(CO)N[C@@H](N)[C@H]1Cl >> N=C[C@@H](Cl)[C@](N)(CN)CO  55 ± 1  -6 ± 1
N#CC(=O)CP.OC12CN1[SiH2]2 >> N#C[C@@](O)(CP)O[C@]12CN1[SiH2]2  36 ± 1  -12 ± 1
N#CC(=O)CP.OC12CN1[SiH2]2 >> N=C=C(CP)O[Si@@H]1N2C[C@]21O  43 ± 1  -19 ± 1
NCC(F)CCO >> F.NC/C=C/CO  60 ± 1  16 ± 1
NCC(F)CCO >> F.N/C=C\CCO  64 ± 1  9 ± 1
NCC(F)CCO >> C=CC(F)CN.O  70 ± 1  13 ± 1
NCC(F)CCO >> [NH3+]C[C-](F)CCO  73 ± 1  71 ± 1
NCC(F)CCO >> C=O.CC(F)CN  95 ± 1  18 ± 1
NCC(F)CCO >> C=N.OCCCF  113 ± 1  25 ± 1
CC(F)C(N)=O >> CC(F)C(=N)O  48 ± 1  13 ± 1
CC(F)C(N)=O >> C=CC(N)=O.F  61 ± 1  16 ± 1
CC(F)C(N)=O >> C/C(F)=C(/N)O  72 ± 1  27 ± 1
CC(F)C(N)=O >> C/C(F)=C(/[NH3+])[O-]  86 ± 1  50 ± 1
CC(F)C(N)=O >> CCF.N=C=O  95 ± 1  19 ± 1
FCCOc1ccccc1 >> C=CF.O=C1C=CC=CC1  63 ± 1  33 ± 1
FCCOc1ccccc1 >> C=COc1ccccc1.F  67 ± 1  10 ± 1
FCCOc1ccccc1 >> C=CF.Oc1ccccc1  75 ± 1  14 ± 1
FCCOc1ccccc1 >> F[C@@H]1CO[C@@H]2C=CC=C[C@@H]12  94 ± 2  23 ± 1
FCCOc1ccccc1 >> FCCO[C@@]12C=C[C@H]3[C@@H]1[C@H]32  106 ± 1  77 ± 1